Computed reactions, easiest found (gas phase, no zero-point energy; products apart; machine-learned potential)

{
  "reactant": "CCC(N)(O)CN(N)C=S",
  "reactions_kcal_mol": [
    {
      "product": "CCC(=O)CN(N)C=S.N",
      "barrier": 38.8,
      "reaction_energy": 11.6,
      "error": 0.7,
      "type": "loss of ammonia"
    },
    {
      "product": "CCC(=N)CN(N)C=S.O",
      "barrier": 48.2,
      "reaction_energy": 15.0,
      "error": 0.7,
      "type": "loss of water"
    },
    {
      "product": "CC/C(N)=C/N(N)C=S.O",
      "barrier": 49.9,
      "reaction_energy": 18.1,
      "error": 0.7,
      "type": "loss of water"
    },
    {
      "product": "CCC(N)=O.[CH2-]N([NH3+])C=S",
      "barrier": 56.3,
      "reaction_energy": 70.4,
      "error": 0.7
    },
    {
      "product": "CCC(N)=O.CN(N)C=S",
      "barrier": 63.7,
      "reaction_energy": 1.9,
      "error": 0.7
    },
    {
      "product": "CCC(N)(O)[CH-]N([NH3+])C=S",
      "barrier": 70.0,
      "reaction_energy": 58.2,
      "error": 0.8,
      "type": "[1,3] hydrogen shift"
    },
    {
      "product": "CCC1(N)CN(N)CSO1",
      "barrier": 91.3,
      "reaction_energy": 24.3,
      "error": 2.1
    }
  ]
}